Hydrogen shift: 10 computed examples (gas phase, electronic energies; closed-shell steps only; from a machine-learned potential)

barrier, reaction energy in kJ/mol
CCN1/C(=C/Cl)NCC1C → CC[NH+]1/C(=C/Cl)[N-]CC1C: 312 ± 3, +169 ± 3
FC1=CCCO1 → FC1=[O+][CH-]CC1: 299 ± 2, +197 ± 9
C=C1SNCC1C → C=C1[SH+]NC[C-]1C: 340 ± 2, +303 ± 2
C=C(C)C1NN(C)C=C1C → C=C(C)[C-]1N[NH+](C)C=C1C: 277 ± 3, +192 ± 3
CC1(C)C=COC1F → CC1(C)CC=[O+][C-]1F: 301 ± 2, +223 ± 9
CN[C@H](O)C1=CS[C@@H](C)[C@@H]1N → CNC(O)C1=C[SH+]C(C)[C-]1N: 272 ± 3, +230 ± 3
C=C1SNCC1C → C=C1S[NH2+]C[C-]1C: 300 ± 2, +257 ± 2
C[C@H]1CO[C@@H](CO)NN1 → C[C@H]1[CH-]O[C@@H](CO)N[NH2+]1: 331 ± 3, +304 ± 3
C=C1CCCNN1 → C=C1C[CH-]C[NH2+]N1: 326 ± 2, +310 ± 2
C[C@H]1C=C(F)SC[C@]1(N)Cl → C[C@H]1CC(F)=[S+][CH-][C@]1(N)Cl: 265 ± 3, +155 ± 3